Computed activation energies (gas phase, no zero-point energy; relative to separate molecules; closed-shell steps only; from a machine-learned potential)

From OCN1POCN=C1F

| product | barrier (kcal/mol) | kind |
|---|---|---|
| C=NC(F)N(CO)P=O | 49.0 ± 0.6 |  |
| C=O.FC1=NPOCN1 | 49.7 ± 0.6 | loss of formaldehyde |
| C=[N+]=C(F)N(CO)P[O-] | 51.1 ± 0.7 | ring opening |
| C=O.FC1=NCOPN1 | 57.9 ± 0.6 | loss of formaldehyde |

From FC1=CCC1.Nc1ccccc1

| product | barrier (kcal/mol) | kind |
|---|---|---|
| NC1=C[C@H]2C=C[C@@H]1[C@@H]1CC[C@]21F | 34.6 ± 0.8 | [4+2] cycloaddition |
| N=C1C=CC=CC1C1(F)CCC1 | 42.2 ± 0.9 | addition |
| N=C1C=CC=C[C@H]1[C@H]1CC[C@@H]1F | 43.7 ± 0.8 | addition |
| N=C1C=CC=C[C@H]1[C@@H]1CC[C@H]1F | 44.3 ± 0.9 | addition |
| NC1=CC[C@H]([C@@]2(F)C=CC2)C=C1 | 51.5 ± 0.9 | addition |
| NC1=CC(C2=C(F)CC2)C=CC1 | 58.9 ± 0.9 | addition |
| NC1=CCC=CC1C1=C(F)CC1 | 59.0 ± 0.9 | addition |

From O=C1NNC[C@H](Br)[C@H]1P

| product | barrier (kcal/mol) | kind |
|---|---|---|
| OC1=NNC[C@H](Br)[C@H]1P | 43.9 ± 0.6 | [1,3] hydrogen shift |
| OC1=C(P)C(Br)CNN1 | 62.7 ± 0.6 | [1,3] hydrogen shift |
| Br.O=C1NNC=CC1P | 63.8 ± 0.6 | loss of hydrogen bromide |
| O[C@]12NN1C[C@H](Br)[C@H]2P | 76.7 ± 0.6 |  |
| N=C[C@H](Br)[C@@H](P)C(=N)O | 76.8 ± 0.7 |  |
| O=C1N[NH2+]C[C-](Br)C1P | 77.3 ± 0.7 | hydrogen shift |

From NC(=S)C(=O)O.O=c1ooc(S)c1Cl

| product | barrier (kcal/mol) | kind |
|---|---|---|
| NC(=S)C(=O)OC1(O)OOC(S)=C1Cl | 15.4 ± 1.0 | addition |
| N=C(SC1(O)OOC(S)=C1Cl)C(=O)O | 19.9 ± 1.0 | addition |
| N=C(S[C@]1(Cl)C(=O)OO[C@H]1S)C(=O)O | 44.6 ± 2.2 | addition |

From [N-]=[N+]=Cc1ncccc1C(N)=O

| product | barrier (kcal/mol) | kind |
|---|---|---|
| N#N.Nc1occ2ncccc12 | 32.2 ± 0.9 | loss of nitrogen |
| N#N.[O-]C1=c2cccnc2=C[NH2+]1 | 37.2 ± 0.8 | loss of nitrogen |
| Nn1ncc2ncccc2c1=O | 64.7 ± 0.8 |  |

From Br.N#CCC1=CCC1

| product | barrier (kcal/mol) | kind |
|---|---|---|
| N=C(Br)CC1=CCC1 | 31.0 ± 0.6 | addition |
| N#CCC1(Br)CCC1 | 31.5 ± 0.6 | addition |
| N#CC[C@H]1CC[C@@H]1Br | 34.3 ± 0.6 | addition |

From NC(=O)c1cccnc1C=O

| product | barrier (kcal/mol) | kind |
|---|---|---|
| N=C(O)c1cccnc1C=O | 46.0 ± 0.8 | [1,3] hydrogen shift |
| O=C1NC(O)c2ncccc21 | 48.2 ± 0.8 |  |
| N=C1OC(O)c2ncccc21 | 61.5 ± 0.8 |  |
| [NH3+]/C([O-])=c1/cccnc1=C=O | 76.2 ± 0.8 | [1,5] hydrogen shift |
| N=C=O.O=Cc1ccccn1 | 77.2 ± 0.8 | loss of isocyanic acid |
| NC(=O)c1cccnc1.[C-]#[O+] | 88.0 ± 0.8 | loss of carbon monoxide |

From O/N=C(/O)C1=CNC1

| product | barrier (kcal/mol) | kind |
|---|---|---|
| C=C(C=N)/C(O)=N\O | 29.3 ± 0.6 | ring opening |
| O=NC(O)=C1CNC1 | 42.2 ± 0.9 | [1,5] hydrogen shift |
| [O-]N/C(O)=C1\C=[NH+]C1 | 57.2 ± 0.6 | [1,2] hydrogen shift |
| CNC=C=C(O)N=O | 71.2 ± 0.6 |  |